Loss of ethanol: 7 computed examples (electronic energies, gas phase; closed-shell steps only; from a machine-learned potential, ±2 kJ/mol)

(barrier; kJ/mol)
CCO/C(O)=C(\N)OCN → CCO.NCOC(N)=C=O: 201
CCOC(C)PC → C/C=P\C.CCO: 224
CCOC(C)PC → C/C=P/C.CCO: 232
CCOC(C)N → CC=N.CCO: 238
CCOC(C)N → C=CN.CCO: 256
C/C(C(N)=O)=C(\O)CCO → CC(=C=O)C(N)=O.CCO: 369
OCC/C(O)=C\Br → CCO.O=C=CBr: 410